Computed reactions, easiest found (gas phase, electronic energies; products apart, ions in contact; closed-shell steps only)

Reactions of CCOC1(N)CCCO1
* CCO.N=C1CCCO1, reaction energy 47 ± 3 kJ/mol, barrier 192 ± 3 kJ/mol  (loss of ethanol)
* CCOC(=N)CCCO, reaction energy 10 ± 3 kJ/mol, barrier 205 ± 3 kJ/mol
* CCO/C(N)=C\CCO, reaction energy 80 ± 3 kJ/mol, barrier 286 ± 3 kJ/mol
* CCOC1=CCCO1.N, reaction energy 90 ± 3 kJ/mol, barrier 312 ± 3 kJ/mol  (loss of ammonia)
* CCN.O=C1CCCO1, reaction energy -7 ± 3 kJ/mol, barrier 317 ± 3 kJ/mol
* CCOCCCC(N)=O, reaction energy -39 ± 3 kJ/mol, barrier 322 ± 3 kJ/mol
* C=CCC(N)(O)OCC, reaction energy 36 ± 3 kJ/mol, barrier 359 ± 3 kJ/mol
* CCCOC(=N)OCC, reaction energy 11 ± 3 kJ/mol, barrier 412 ± 3 kJ/mol

Reactions of C=C/C=N/N(C)C=C
* C/C=N\C.C=CC#N, reaction energy -55 ± 2 kJ/mol, barrier 185 ± 3 kJ/mol
* CN1C2CCC=CN21, reaction energy -9 ± 2 kJ/mol, barrier 218 ± 3 kJ/mol
* C=CN1CN1/C=C\C, reaction energy 83 ± 2 kJ/mol, barrier 345 ± 3 kJ/mol

Reactions of C=C[C@H](Br)C[C@@H](C=C)SC
* CSC1=CC[C@@H](C)[C@H](Br)C1, reaction energy -108 ± 3 kJ/mol, barrier 214 ± 3 kJ/mol

Reactions of C=CCCC(S)C=C
* C[C@H]1CC=CC[C@@H]1S, reaction energy -105 ± 2 kJ/mol, barrier 209 ± 2 kJ/mol
* C[C@H]1CC=CC[C@H]1S, reaction energy -107 ± 2 kJ/mol, barrier 214 ± 2 kJ/mol
* C=C[C@H]1CC[C@H](C)S1, reaction energy -93 ± 2 kJ/mol, barrier 214 ± 2 kJ/mol
* C=CCC[C@H]1S[C@H]1C, reaction energy -28 ± 2 kJ/mol, barrier 224 ± 2 kJ/mol
* C=CCC[C@H]1S[C@@H]1C, reaction energy -32 ± 2 kJ/mol, barrier 225 ± 2 kJ/mol
* C=CCC/C(S)=C/C, reaction energy -20 ± 2 kJ/mol, barrier 225 ± 2 kJ/mol
* C=CC1CCCCS1, reaction energy -90 ± 2 kJ/mol, barrier 251 ± 9 kJ/mol
* C=CC1(S)CCCC1, reaction energy -74 ± 2 kJ/mol, barrier 403 ± 3 kJ/mol

Reactions of CCCC(Br)C(C)=O
* Br.CC/C=C/C(C)=O, reaction energy 72 ± 2 kJ/mol, barrier 231 ± 2 kJ/mol  (loss of hydrogen bromide)
* CCC/C(Br)=C(/C)O, reaction energy 45 ± 2 kJ/mol, barrier 285 ± 2 kJ/mol  ([1,3] hydrogen shift)
* C=C(O)C(Br)CCC, reaction energy 43 ± 2 kJ/mol, barrier 295 ± 2 kJ/mol  ([1,3] hydrogen shift)
* C[C@]1(O)CCC[C@@H]1Br, reaction energy -16 ± 2 kJ/mol, barrier 329 ± 2 kJ/mol
* C=C=O.CCCCBr, reaction energy 115 ± 2 kJ/mol, barrier 380 ± 2 kJ/mol  (loss of ketene)

Reactions of C=C[SiH2]CN(C)C(O)N(C)O
* C=C[SiH2]CNC.CN(O)C=O, reaction energy 18 ± 3 kJ/mol, barrier 161 ± 3 kJ/mol
* C=C[Si@H]1CN(C)[C@@H](N(C)O)O1.[H][H], reaction energy -59 ± 3 kJ/mol, barrier 177 ± 3 kJ/mol  (loss of hydrogen)
* C=C[Si@H](O)CN(C)[C@H](O)NC, reaction energy -312 ± 3 kJ/mol, barrier 229 ± 3 kJ/mol
* C=C[SiH2]CN(C)C(O)N=C.O, reaction energy -82 ± 3 kJ/mol, barrier 266 ± 3 kJ/mol  (loss of water)
* C=C[SiH2]C[N+](=C)C(O)NC.[OH-], reaction energy 249 ± 3 kJ/mol, barrier 385 ± 10 kJ/mol  (loss of hydroxide)

Reactions of CCNC1CC(OC)=C1C
* C=C(OC)/C(C)=C/NCC, reaction energy -50 ± 3 kJ/mol, barrier 107 ± 3 kJ/mol  (ring opening)
* CC=N.COC1CC=C1C, reaction energy 73 ± 3 kJ/mol, barrier 259 ± 3 kJ/mol
* C=CNCC.CC#COC, reaction energy 165 ± 3 kJ/mol, barrier 420 ± 9 kJ/mol  (retro-[2+2] cycloaddition)

Reactions of C/C=N\C1=C(Cl)OCCC1
* C=C/N=C1/CCCOC1Cl, reaction energy 1 ± 3 kJ/mol, barrier 192 ± 3 kJ/mol  ([1,5] hydrogen shift)

Reactions of CN1C(=S)CC1O
* C/N=C(\S)CC=O, reaction energy 12 ± 2 kJ/mol, barrier 163 ± 2 kJ/mol
* CNC(=S)CC=O, reaction energy -40 ± 2 kJ/mol, barrier 187 ± 2 kJ/mol
* CN1C(S)=CC1O, reaction energy 117 ± 2 kJ/mol, barrier 309 ± 2 kJ/mol  ([1,3] hydrogen shift)
* CN1C=CC1=S.O, reaction energy 161 ± 2 kJ/mol, barrier 309 ± 2 kJ/mol  (loss of water)
* C/N=C/CC(O)=S, reaction energy -5 ± 2 kJ/mol, barrier 320 ± 2 kJ/mol

Reactions of C=C[C@H](C=O)C[C@@H](C=C)OC(C)=O
* C=CC(C=O)C/C=C/COC(C)=O, reaction energy 3 ± 2 kJ/mol, barrier 187 ± 2 kJ/mol  ([3,3] sigmatropic shift)
* C=C[C@H]1C[C@H](OC(C)=O)[C@@H](C)C1=O, reaction energy -109 ± 2 kJ/mol, barrier 237 ± 3 kJ/mol
* C=C=O.C=C[C@H](C=O)C[C@H](O)C=C, reaction energy 172 ± 2 kJ/mol, barrier 330 ± 2 kJ/mol  (loss of ketene)

Reactions of CO[C@H](F)O[C@]1(SC)CSN1
* C=S.COC(F)OC(=N)SC, reaction energy 17 ± 3 kJ/mol, barrier 242 ± 9 kJ/mol  (retro-[2+2] cycloaddition)

Reactions of CCC(Br)c1ccco1
* CC/C=C1/C=CC(Br)O1, reaction energy 48 ± 3 kJ/mol, barrier 176 ± 3 kJ/mol  ([1,5] shift of a group)
* Br[C@H]1CC[C@@]12C=CCO2, reaction energy 91 ± 3 kJ/mol, barrier 339 ± 3 kJ/mol
* CC/C(Br)=C1\C=CCO1, reaction energy 65 ± 3 kJ/mol, barrier 376 ± 3 kJ/mol  ([1,5] hydrogen shift)
* C=C=CC(=O)C(Br)CC, reaction energy 112 ± 3 kJ/mol, barrier 384 ± 3 kJ/mol
* CCC(Br)=C=CCC=O, reaction energy 144 ± 3 kJ/mol, barrier 458 ± 3 kJ/mol